Easiest reactions found, calculated (gas phase, electronic energies; products apart; closed-shell steps only)

product, barrier, reaction energy (kcal/mol)

**C=C(O/C(=C\F)CC)[SiH2]C**
C#C[SiH2]C.CCC(=O)CF	50 ± 1	8 ± 1
C=C(/[O+]=C(/CC)CF)[SiH-]C	59 ± 2	52 ± 2
CC=C=CF.C[SiH2]C(C)=O	64 ± 1	23 ± 1
C=C=[SiH]C.CCC(=O)CF	65 ± 1	31 ± 1
CC[C-]1[O+]=C([SiH2]C)CC1F	66 ± 2	18 ± 1
CC/C(=C/F)CC(=O)[SiH2]C	69 ± 1	-16 ± 1

**CN1N2CC1(C#CF)N2**
C/N=N/CC(=N)C#CF	12 ± 1	-67 ± 1
C=C(C#CF)N(C)N=N	29 ± 2	-57 ± 1
C=NN1CC(=C=CF)N1	40 ± 1	-54 ± 1

**C=C(C)CC/C(N)=C\N**
CC1(C)CCC(=N)C1N	45 ± 1	-23 ± 1
C[C@H]1CCC(=N)[C@@H](N)C1	48 ± 1	-26 ± 1
C[C@H]1CC[C@](N)(C=N)C1	52 ± 1	-18 ± 1

**C=CC1CCN[SiH2]S1**
C1=C\CS[SiH2]NCC/1	56 ± 2	-3 ± 1
C=CC(=S)CCN[SiH3]	72 ± 1	35 ± 1
C=CC(C=C)S[SiH2]N	75 ± 1	10 ± 1
C[C@H]1[C@@H]2CCN1[SiH2]S2	83 ± 1	-6 ± 1
C1CN2CCC1S[SiH2]2	102 ± 1	-8 ± 1
C=CC(C)S[SiH2]N=C	103 ± 1	20 ± 1